Calculated relative energies of isomers, kcal/mol (electronic energies, gas phase; best shapes found; machine-learned potential, ±0.7 kcal/mol)

| isomer | energy |
|---|---|
| C=C(F)C1(C)CNC(=O)N1 | 0.0 |
| C=C(F)C1(C)CNC(O)=N1 | 14.6 |
| CC1(CN)N=C(O)C=C1F | 15.6 |
| C=C(F)C(C)(CN)N=C=O | 18.1 |
| C/C(CN)=C(/F)COC#N | 47.8 |

| isomer | energy |
|---|---|
| CCC(=N)CNCC(C)=O | 0.0 |
| C=C1CNCC(N)(CC)O1 | 0.8 |
| C/C=C(\N)CNCC(C)=O | 2.0 |
| CC/C(N)=C\NCC(C)=O | 4.0 |
| C=C(O)CNCC(=N)CC | 8.2 |
| C=C(CNC)OC(=N)CC | 14.1 |
| C=C(CNC)O/C(N)=C\C | 23.6 |
| C=C=CNCC(N)(O)CC | 25.7 |
| C#CCNCC(N)(O)CC | 28.3 |